Calculated relative energies of isomers, kcal/mol (gas phase, no zero-point energy; best shapes found; machine-learned potential)

| isomer | energy |
|---|---|
| C=C/C=C/CC(Br)C=N | 0.0 |
| C=C/C=C\CC(Br)C=N | 0.8 ± 0.6 |
| C=CC(C=C)N/C=C\Br | 12.4 ± 0.6 |
| C=C[C@@H]1[C@H](C)N1/C=C\Br | 23.4 ± 0.6 |

| isomer | energy |
|---|---|
| CC(=O)O[C@@H]1C=NC[C@@H]1C | 0.0 |
| C=CCC(C=N)OC(C)=O | 15.7 ± 0.7 |
| C=CC/N=C/COC(C)=O | 22.5 ± 0.7 |
| C=CCN/C=C/OC(C)=O | 27.8 ± 0.7 |

| isomer | energy |
|---|---|
| C/N=C1\CCC=C1P | 0.0 |
| C=C/C(P)=C1\CN1C | 44.5 ± 0.6 |
| C/C=C(\[PH-])C1=[N+](C)C1 | 78.0 ± 2.1 |

| isomer | energy |
|---|---|
| CCN1C/C(=C\C(C)O)O1 | 0.0 |
| CCN(O)CC#CC(C)O | 10.2 ± 0.7 |
| CCN(O)C/C=C1/OC1C | 13.6 ± 0.7 |

| isomer | energy |
|---|---|
| C=CCC(C=N)S(C)(=O)=O | 0.0 |
| C=CCN/C=C/S(C)(=O)=O | 1.9 ± 0.7 |
| CC1CN1/C=C/S(C)(=O)=O | 13.4 ± 0.7 |
| C=CCNCC1CS1(=O)=O | 30.1 ± 0.7 |
| C=CCNC=C=S(C)(=O)O | 54.3 ± 0.7 |

| isomer | energy |
|---|---|
| CC[C@@]1(C#N)C[C@]12C=C2C | 0.0 |
| C=C=C/C(C)=N/C#CCC | 1.3 ± 0.8 |
| CCC1=C=NC2(C)C=C2C1 | 33.0 ± 0.7 |